[1,3] shift of a group: 6 computed examples (gas phase, no zero-point energy; closed-shell steps only; ±0.6 kcal/mol)

reaction energy in kcal/mol
- CC1(C)CSC(=O)C1 → CC1(C)COC(=S)C1: 15.1
- CN(C#CC(N)=O)CN → CN=C=C(CN)C(N)=O: -20.5
- C=C(F)OC(CN)NC → CNC(CN)CC(=O)F: -25.8
- C=C(OC)PBr → COC(=P)CBr: 13.4
- CC1=NC2(CO2)OCS1 → CC12N=C(CO1)OCS2: 28.1
- CP(C)CS(=O)(=O)O → C=S(=O)(O)OP(C)C: 40.9